Isomers, calculated energies in kcal/mol (gas phase, electronic energies; best shapes found; machine-learned potential)

CPCC1CSCN1 < C=C(CPC)NCS < CPC/C=N/CSC < CPC/C=N\CSC < C=NC(CS)CPC < C=[NH+]C(C[S-])CPC
0.0, 12.5 ± 0.6, 13.0 ± 0.6, 14.7 ± 0.6, 15.3 ± 0.6, 53.2 ± 2.1

BC[C@@]1(C)SCC[C@@H]1C < B/C=C(\C)C(C)CCS < BC[C@@]1(C)[C@H](C)C[C@H]1S
0.0, 13.7 ± 0.6, 20.8 ± 0.6